Calculated start, saddle point and product (electronic energies, gas phase; machine-learned potential, ±0.6 kcal/mol)

C=C(S)CC(=O)C=S → O=C1C[C-]2CC1S[SH+]2

Reactant (Å):
C -1.78 -0.14 -0.29
C -0.75 -0.59 0.44
S -0.80 -0.87 2.17
C 0.59 -0.92 -0.18
C 1.06 0.26 -0.99
O 1.01 0.29 -2.21
C 1.57 1.47 -0.27
S 2.04 1.50 1.27
H -1.66 0.00 -1.36
H -2.74 0.09 0.15
H -2.10 -0.61 2.35
H 0.50 -1.78 -0.85
H 1.32 -1.14 0.59
H 1.65 2.35 -0.92

Transition state (Å), 21.7 kcal/mol above it:
C -1.22 0.36 -0.14
C -0.64 -0.78 0.42
S -0.44 -0.89 2.10
C 0.50 -1.29 -0.40
C 1.14 0.03 -0.93
O 1.98 0.08 -1.79
C 0.51 1.24 -0.25
S 1.22 1.62 1.23
H -1.43 0.33 -1.20
H -1.88 0.99 0.44
H -1.45 -0.09 2.45
H 0.17 -1.85 -1.28
H 1.22 -1.89 0.14
H 0.21 2.06 -0.90

Product (Å), at 15.7 kcal/mol:
C -1.12 0.44 -0.18
C -0.69 -0.86 0.41
S -0.24 -0.66 2.00
C 0.47 -1.34 -0.44
C 1.11 -0.01 -0.90
O 2.05 0.10 -1.64
C 0.30 1.12 -0.27
S 1.02 1.49 1.34
H -1.52 0.33 -1.19
H -1.81 1.02 0.43
H -1.26 0.09 2.43
H 0.13 -1.87 -1.33
H 1.19 -1.97 0.08
H 0.27 2.04 -0.85

Changing bonds at start, saddle and product (Å; atoms numbered as listed): C1-C7 3.72, 1.94, 1.58; S3-S8 3.81, 3.13, 2.58